Lowest calculated barriers found (electronic energies, gas phase; reactants and products apart; closed-shell steps only; ±0.6 kcal/mol)

Start: CC/C(CO)=N\C
→ CCC1(NC)CO1: barrier 43.1 kcal/mol, ΔE 15.4 kcal/mol
→ CC/C(=C\O)NC: barrier 66.2 kcal/mol, ΔE 7.4 kcal/mol  ([1,3] hydrogen shift)
→ C=O.CC/C=N\C: barrier 103.9 kcal/mol, ΔE 27.0 kcal/mol  (loss of formaldehyde)


Start: O=C=C(N=S)C(=O)O
→ O=C1OC(=O)C1=NS: barrier 14.4 kcal/mol, ΔE -8.6 kcal/mol


Start: CCOC(N)=S.CPC(C)Cl
→ CCO[C@@H]([S-])[NH2+]P(C)[C@H](C)Cl: barrier 57.5 kcal/mol, ΔE 19.5 kcal/mol  (addition)
→ CCO[C@@H](N)SP(C)[C@@H](C)Cl: barrier 57.8 kcal/mol, ΔE -11.3 kcal/mol  (addition)
→ CCO[C@@](N)(S)P(C)[C@H](C)Cl: barrier 62.5 kcal/mol, ΔE 4.0 kcal/mol  (addition)
→ CCO[C@@H](N)SP(C)[C@H](C)Cl: barrier 64.1 kcal/mol, ΔE -10.9 kcal/mol  (addition)
→ CCOP(C)C(C)Cl.NC=S: barrier 66.5 kcal/mol, ΔE -5.3 kcal/mol


Start: CC1=COC(CN)=NN1
→ CC(=N)C=O.N#CCN: barrier 39.6 kcal/mol, ΔE -7.2 kcal/mol  (retro-[4+2] cycloaddition)
→ C[C@@H]1N=N[C@@]2(CN)O[C@@H]12: barrier 71.4 kcal/mol, ΔE 14.9 kcal/mol
→ C#CC.N=NC(=O)CN: barrier 75.1 kcal/mol, ΔE 47.6 kcal/mol  (retro-[4+2] cycloaddition)
→ C=C1NN[C@@]2(CN)O[C@@H]12: barrier 95.3 kcal/mol, ΔE 21.1 kcal/mol